Calculated relative energies of isomers, kcal/mol (gas phase, electronic energies; best shapes found; ±0.6 kcal/mol)

CCCC1COCS1  0.0
C=C(CCC)SCO  8.1
CCC/C=C\OCS  16.9
CC/C=C(\S)COC  17.1
CC/C=C\COCS  21.0

---

C=C(N=N)C(N)=O  0.0
N=C(O)C1=NNC1  17.4
C=C(N=N)C(=N)O  19.1

---

O=C(O)CC(F)/N=C/O  0.0
O=C(O)CC(F)/N=C\O  1.7
O=C1CN(CF)C(O)O1  6.2
CC(=O)OC(O)/N=C/F  9.7
C=C(O)OC(O)/N=C/F  37.9

---

O=C(F)/C(F)=C\O  0.0
O=C(F)/C(F)=C/O  1.0
OC1OC(F)=C1F  47.2

---

CC/C=N/C(CC)OC=O  0.0
C/C=C/NC(CC)OC=O  1.9
CC/C=N/[C@@H]1CC[C@@H](O)O1  4.5

---

C/C(Cl)=N/CCCCS  0.0
C[C@@H]1CCN([C@H](C)Cl)S1  0.3
CC(Cl)N1CCCCS1  0.3
C/C=N/CCCCSCl  9.8
C=CCC[NH+]([S-])C(C)Cl  33.0

---

C=C(Cl)/C(C=C=S)=C\C  0.0
C=C(Cl)C1=C(C=S)C1C  24.1
C=C(Cl)/C(=C\C)C1=CS1  25.7
C=C/C(C1=CS1)=C(\C)Cl  26.0

---

C[C@H]1C(=O)SCN(C)[C@@H]1N  0.0
CN1CSC[C@@H](C=O)[C@H]1N  8.7
CN1CS[C@@](C)(C=O)[C@H]1N  8.8
CC(C=O)SCN(C)C=N  14.8
C/C(=C/O)C(N)N(C)C=S  16.6
C/C(=C\O)SCN(C)C=N  20.3
CNCSC(C)(C=N)C=O  23.1

---

C=C1OC(C)=C(C)C1Cl  0.0
C#C[C@@H](Cl)[C@@H](C)C(C)=O  21.4
C#C/C=C(/C)C(C)(O)Cl  26.3
C=C1[C@@H](Cl)[C@@]1(C)C(C)=O  26.4
C#CC(Cl)/C(C)=C(/C)O  32.5
C=C(O)[C@@]1(C)C(=C)[C@H]1Cl  37.5

---

CC/N=C1\[C@@H](C)S[C@@H]1CF  0.0
CC/N=C(/C=C/F)C(C)S  7.2
CCN[C@@]1(/C=C/F)S[C@H]1C  8.9